Loss of isocyanic acid, calculated (electronic energies, gas phase; products apart; closed-shell steps only; ±0.7 kcal/mol)

(barrier, reaction energy; kcal/mol)
N#COC(Cl)(C=N)CCO>>N=C=C(Cl)CCO.N=C=O  51.0  -0.1
CNC[C@H](Cl)[C@H](C)C(N)=O>>CCC(Cl)CNC.N=C=O  91.8  +15.6
CCC(O)C(N)=O>>CCCO.N=C=O  89.5  +20.4
N#COC(Cl)(C=N)CCO>>N=C/C(Cl)=C\CO.N=C=O  34.7  -12.3